[R]CC(CN)CCO (loss of ammonia): computed barriers for 6 substituents R (electronic energies, gas phase; products apart; closed-shell steps only; lowest routes found; from a machine-learned potential, ±3 kJ/mol)

R = hydroxy: NCC(CO)CCO → C=C(CO)CCO.N

barrier, reaction energy (kJ/mol)
H: 308, 56
dihydroxyboryl: 326, 59
ethyl: 293, 43
allyl: 312, 52
hydroxymethyl: 315, 56
hydroxy: 287, 53